Calculated barriers (gas phase, no zero-point energy; from a machine-learned potential, ±3 kJ/mol)

C[C@@H](N)[C@H]1CCC(=N)OS1
1. C[C@H]1NC(=N)CC[C@H]1SO; activation energy 170 kJ/mol
2. CC(N)C(=S)CCC(N)=O; activation energy 238 kJ/mol
3. C[C@@H](N)[C@@H](CCC#N)SO; activation energy 245 kJ/mol
4. CC=N.N=C1CC[CH-][SH+]O1; activation energy 310 kJ/mol
5. C=CC1CCC(=N)OS1.N; activation energy 337 kJ/mol
6. CC[C@@H](SOC#N)[C@@H](C)N; activation energy 455 kJ/mol